Calculated relative energies of isomers, kcal/mol (gas phase, electronic energies; best shapes found; machine-learned potential, ±0.5 kcal/mol)

C=C=CC=C=O  0
C#CC=C=CO  24
C=C=CC#CO  30
CC1=CC1=C=O  31

---

CC/C=C/OC(=S)CCOC  0
C=CCCOC(=S)CCOC  0
COCCC(=S)OCC1CC1  5
CO[C@@H]1C[C@H](OCC2CC2)S1  18